Calculated reactions, lowest barriers found (gas phase, electronic energies; products apart; closed-shell steps only)

From O=C1C[C@]12P[C@H]2Cl

| product | barrier (kcal/mol) | reaction energy (kcal/mol) | kind |
|---|---|---|---|
| O=C1CC(=P)C1Cl | 38 ± 2 | -20 ± 1 |  |
| O=C1C/C1=C\PCl | 53 ± 2 | -10 ± 1 |  |
| O[C@]12C[C@@]13[C@H](Cl)P23 | 56 ± 1 | 28 ± 1 |  |
| Cl.O=C1CC12C=P2 | 61 ± 1 | 26 ± 1 | loss of hydrogen chloride |


From CC[C@H]1C(=C=O)O[C@H]1O

| product | barrier (kcal/mol) | reaction energy (kcal/mol) | kind |
|---|---|---|---|
| CCC(C=O)C(=O)C=O | 39 ± 1 | -33 ± 1 |  |
| CCC(C=O)C(O)=C=O | 41 ± 1 | -16 ± 1 |  |
| CCCC(=C=O)OC=O | 79 ± 1 | -23 ± 1 |  |


From FC1=CON=CC1

| product | barrier (kcal/mol) | reaction energy (kcal/mol) | kind |
|---|---|---|---|
| C#N.C=C(F)C=O | 21 ± 1 | -17 ± 1 | retro-[4+2] cycloaddition |


From CC1(C(N)CN)CC1

| product | barrier (kcal/mol) | reaction energy (kcal/mol) | kind |
|---|---|---|---|
| C=C(N)C1(C)CC1.N | 77 ± 1 | 9 ± 1 | loss of ammonia |
| C=C(CC)C(N)CN | 96 ± 1 | -4 ± 1 |  |
| CC1CC1.N=CCN | 101 ± 1 | 21 ± 1 |  |
| C=N.CC1(CN)CC1 | 107 ± 1 | 24 ± 1 |  |


From C=CC1=CCC=C(F)C1O

| product | barrier (kcal/mol) | reaction energy (kcal/mol) | kind |
|---|---|---|---|
| CC=C=CC/C=C(/F)C=O | 63 ± 1 | 29 ± 1 |  |
| C=CC1=CCC[C@]2(F)O[C@H]12 | 72 ± 1 | 6 ± 1 |  |
| C=C[C@]12CCC=C(F)[C@H]1O2 | 73 ± 1 | 13 ± 1 |  |
| C=C[C@H]1C(O)=C(F)[C@H]2C[C@@H]12 | 73 ± 1 | 16 ± 1 |  |
| C=C/C(C=O)=C/C/C=C/F | 97 ± 1 | 17 ± 1 |  |
| C=C=C1[C@H](O)[C@H](F)[C@@H]2C[C@H]12 | 100 ± 1 | 27 ± 1 |  |


From C=C(O)O/C(=C/O)NN

| product | barrier (kcal/mol) | reaction energy (kcal/mol) | kind |
|---|---|---|---|
| C=C(O)OC(=N)C=O.N | 29 ± 1 | -27 ± 1 | loss of ammonia |